Easiest computed reactions found for C=CC1C=CCC1, by partner (gas phase, electronic energies; relative to separate molecules; closed-shell steps only)

- acetic acid → CC(=O)O[C@@H](C)[C@H]1C=CCC1 (barrier 32.4 ± 0.5 kcal/mol, reaction energy -18.9 ± 0.4 kcal/mol)
- formonitrile oxide → C1=C[C@@H]([C@H]2CC=NO2)CC1 (barrier 11.5 ± 0.7 kcal/mol, reaction energy -47.6 ± 0.7 kcal/mol)
- silane → [SiH3]C[C@H]1[C@H]2CCC[C@@H]12 (barrier 42.5 ± 0.6 kcal/mol, reaction energy -22.2 ± 0.6 kcal/mol)
- hydrogen bromide → C=C[C@@H]1CCC[C@@H]1Br (barrier 28.3 ± 0.6 kcal/mol, reaction energy -20.6 ± 0.6 kcal/mol)
- methylborane → C=C[C@@H]1CC[C@@H](BC)C1 (barrier -6.6 ± 0.6 kcal/mol, reaction energy -31.2 ± 0.6 kcal/mol)
- cyclopentadiene → C1=C[C@@H]([C@@H]2C[C@H]3C=C[C@@H]2C3)CC1 (barrier 20.7 ± 0.5 kcal/mol, reaction energy -27.7 ± 0.5 kcal/mol)
- methyl azide → C=C[C@@H]1CC[C@@H]2N=NN(C)[C@H]12 (barrier 17.1 ± 0.8 kcal/mol, reaction energy -31.2 ± 0.8 kcal/mol)
- vinyl alcohol → C[C@@H](CC=O)[C@@H]1C=CCC1 (barrier 29.1 ± 0.4 kcal/mol, reaction energy -32.8 ± 0.4 kcal/mol)
- trimethylphosphine → CP(C)CCCC1C=CCC1 (barrier 91.9 ± 0.8 kcal/mol, reaction energy -21.9 ± 0.8 kcal/mol)
- nitric acid → ON1OC[C@@H]([C@@H]2C=CCC2)O1 (barrier 28.5 ± 0.8 kcal/mol, reaction energy -10.8 ± 0.8 kcal/mol)
- furan → C=CC1=C[C@@H]([C@H]2C=COC2)CC1 (barrier 40.7 ± 0.5 kcal/mol, reaction energy -12.2 ± 0.5 kcal/mol)
- dimethylamine → CNCCCC1C=CCC1 (barrier 93.0 ± 0.7 kcal/mol, reaction energy -24.7 ± 0.7 kcal/mol)
- hydroxyborane → C[C@@H](BO)[C@H]1C=CCC1 (barrier 14.2 ± 0.6 kcal/mol, reaction energy -33.2 ± 0.6 kcal/mol)
- hydrogen chloride → C=C[C@@H]1CCC[C@@H]1Cl (barrier 33.4 ± 0.6 kcal/mol, reaction energy -18.5 ± 0.6 kcal/mol)